Computed barriers and reaction energies (electronic energies, gas phase; reactants and products apart; closed-shell steps only; machine-learned potential)

C=C(CC)[NH:2]C=[CH2:1]>>C=C(CC)/[N:2]=C/[CH3:1]
broken N2–H3; formed C1–H3
ΔE = -3.6 ± 0.5 kcal/mol; activation energy 64.4 ± 0.5 kcal/mol

C=C(N[CH:2]=[CH2:1])[CH2:3]C>>C=C1N[CH2:2][CH2:1][CH:3]1C
broken C3–H4; formed C1–C3, C2–H4
ΔE = -14.3 ± 0.5 kcal/mol; activation energy 69.6 ± 2.1 kcal/mol

CC[C:3]([NH:2]C=[CH2:1])=[CH2:4]>>C([CH3:1])=[NH:2].CC[C:3]#[CH:4]
broken N2–C3, C4–H5; formed C1–H5
ΔE = +32.6 ± 0.5 kcal/mol; activation energy 71.5 ± 0.5 kcal/mol

C[CH2:4]C(N[CH:2]=[CH2:1])=[CH2:3]>>C/[CH:4]=C1/N[CH2:2][CH2:1][CH2:3]1
broken C4–H5; formed C1–C3, C2–H5
ΔE = -12.9 ± 0.5 kcal/mol; activation energy 76.1 ± 2.1 kcal/mol

C=C(CC)[NH:2]C=[CH2:1]>>C=C(CC)[NH2+:2]C=[CH-:1]
broken C1–H3; formed N2–H3
ΔE = +72.9 ± 0.5 kcal/mol; activation energy 76.5 ± 0.5 kcal/mol


C/C(C=[O:1])=[CH:2]\N.ClC1(Cl)[CH:3]=[CH:4]1>>CC1=C[O:1][C@H:4]2C(Cl)(Cl)[C@H:3]2[C@H:2]1N
formed O1–C4, C2–C3
ΔE = -33.6 ± 0.8 kcal/mol; activation energy 20.9 ± 0.8 kcal/mol

C/[C:1](C=O)=C\[NH2:2].ClC1(Cl)[CH:3]=[CH:4]1>>C[C@:1](C=O)(C=[NH:2])[C@H:4]1C(Cl)(Cl)[CH2:3]1
broken N2–H5; formed C1–C4, H5–C3
ΔE = -33.4 ± 0.8 kcal/mol; activation energy 26.7 ± 0.8 kcal/mol

C/C(C=[O:1])=[CH:2]\N.ClC1(Cl)C=[CH:3]1>>C/C(=C/[OH:1])[CH:2](N)[C:3]1=CC1(Cl)Cl
broken C3–H4; formed O1–H4, C2–C3
ΔE = -12.4 ± 0.8 kcal/mol; activation energy 29.0 ± 0.8 kcal/mol

ClC1(Cl)[CH:3]=[CH:4]1.N/[CH:2]=C(/C=O)[CH3:1]>>N[C@H:2](C(C=O)=[CH2:1])[C@@H:4]1C(Cl)(Cl)[CH2:3]1
broken C1–H5; formed C2–C4, H5–C3
ΔE = -34.5 ± 0.8 kcal/mol; activation energy 32.7 ± 0.8 kcal/mol

C/C([CH:1]=O)=[CH:2]\N.ClC1(Cl)[CH:3]=[CH:4]1>>CC(=[C:1]=O)[C@H:2](N)[C@@H:3]1C(Cl)(Cl)[CH2:4]1
broken C1–H5; formed C2–C3, H5–C4
ΔE = -31.1 ± 0.8 kcal/mol; activation energy 39.5 ± 0.8 kcal/mol


CC(=S)[CH:1]1C[O:2]1.CS[B:3]1O[CH:4]1C>>CS[B:3]1O[C@@H:4](C)[C@H:1](C(C)=S)C[O:2]1
broken C1–O2, B3–C4; formed C1–C4, O2–B3
ΔE = -101.5 ± 0.8 kcal/mol; activation energy 28.5 ± 2.2 kcal/mol


C[C@@H]1S[C@@H](C)[NH:3]1.S[C:1]1=[CH:2]CSC1>>C[C@@H]1S[C@@H](C)[N:3]1[C@H:2]1CSC[C@@H:1]1S
broken N3–H4; formed C1–H4, C2–N3
ΔE = -19.3 ± 0.9 kcal/mol; activation energy 43.5 ± 0.8 kcal/mol